Ring closure (ring of 4), calculated barrier (gas phase, electronic energies; closed-shell steps only)

(barrier; kJ/mol)
C=C(/C=C/C)C(C)O | C[C@@H]1C=C([C@H](C)O)C1 | 193 ± 1
C/C=C(C)/C=N/C | CC1=CN(C)C1C | 196 ± 2
CCN1CCCN1C#CON | CC[N+]12CCCN1[C-]=C2ON | 139 ± 3
C=CSC(=C=CC)C=C | C=CSC1=CC/C1=C\C | 146 ± 3
C=CC(=O)CC(=O)F | O=C(F)CC1=CCO1 | 229 ± 2
C=C(C)C=C=N | CC1=CC(=N)C1 | 155 ± 2
C=C1SC(C)C1=C | CC1SC2=C1CC2 | 276 ± 2
C=C(/N=C/C)C(C)(S)Br | C[C@@H]1CC([C@@](C)(S)Br)=N1 | 169 ± 3
C/C(CN)=C(\C)N=S | CC1=NSC1(C)CN | 82 ± 9
N#C/C=C\C(=O)Cl | N#CC1C=C(Cl)O1 | 265 ± 2